Computed barriers and reaction energies (gas phase, no zero-point energy; products apart; closed-shell steps only; from a machine-learned potential)

CO[B:1](CN)[CH2:2][S:3][CH3:4]>>CO[B:1](CN)[CH3:4].[CH2:2]=[S:3]
broken B1-C2, S3-C4; formed B1-C4
barrier 250 ± 2 kJ/mol, ΔE = 103 ± 2 kJ/mol

CO[B:1]([CH2:2]N)[CH2:3][S:4]C>>CO[B:1]([CH2:3][CH2:2]N)[S:4]C
broken B1-C2, C3-S4; formed B1-S4, C2-C3
barrier 266 ± 2 kJ/mol, ΔE = -80 ± 2 kJ/mol

CSC[B:2](C[NH2:3])O[CH3:1]>>CSC[BH-:2]1C[NH2+:3][CH2:1]O1
broken C1-H4; formed C1-N3, B2-H4
barrier 274 ± 2 kJ/mol, ΔE = 115 ± 2 kJ/mol

CO[B:1](C[NH2:2])C[S:3][CH3:4]>>CO[B-:1]1(C[NH2+:2][CH3:4])C[S:3]1
broken S3-C4; formed B1-S3, N2-C4
barrier 304 ± 2 kJ/mol, ΔE = 47 ± 2 kJ/mol


C=[C:1]1C=C(SN)[CH2:2]1>>C=[C:1]=CC(SN)=[CH2:2]
broken C1-C2
barrier 169 ± 2 kJ/mol, ΔE = 24 ± 2 kJ/mol

C1=C(S[NH2:2])CC1=[CH2:1]>>C1=C([CH3:1])C[C-]1[S+]=[NH:2]
broken N2-H3; formed C1-H3
barrier 319 ± 2 kJ/mol, ΔE = 72 ± 2 kJ/mol

C=[C:1]1C=C([S:2][NH2:3])[CH2:4]1>>C=[C:1]=CC(=[S:2])[CH2:4][NH2:3]
broken C1-C4, S2-N3; formed N3-C4
barrier 368 ± 9 kJ/mol, ΔE = -7 ± 2 kJ/mol

NSC1=[CH:3][C:2](=[CH2:1])C1>>NSC(C[C:2]#[CH:1])=[CH2:3]
broken C1-H4, C2-C3; formed C3-H4
barrier 477 ± 2 kJ/mol, ΔE = 41 ± 2 kJ/mol


[CH3:1][NH:2][Br:3]>>[BrH:3].[CH2:1]=[NH:2]
broken C1-H4, N2-Br3, N2-H5; formed N2-H4, Br3-H5
barrier 254 ± 1 kJ/mol, ΔE = -13 ± 1 kJ/mol